[R]C(C=C)NC=C: computed barriers against R (gas phase, electronic energies; closed-shell steps only; lowest routes found)

R = methylthio: C=CNC(C=C)SC → C=CN1[C@@H](C)[C@H]1SC

barrier, eV
C=CNC(C=C)C(C)C → C=CN1[C@@H](C(C)C)[C@H]1C: 3.06 ± 0.03
C=CNC(O)C=C → C=CN1[C@@H](C)[C@H]1O: 3.09 ± 0.02
C=CNC(C=C)CO → C=CN1[C@@H](C)[C@H]1CO: 3.17 ± 0.03
C=CNC(Br)C=C → C=CN1[C@@H](Br)[C@H]1C: 3.18 ± 0.03
C=CNC(C=C)SC → C=CN1[C@@H](C)[C@H]1SC: 3.20 ± 0.09
C=CNC(C=C)C=O → C=CN1[C@@H](C)[C@H]1C=O: 3.31 ± 0.03